Retro-[4+2] cycloaddition, calculated barrier (electronic energies, gas phase; closed-shell steps only; from a machine-learned potential)

(barrier; eV)
N[C@H]1C(Cl)=NNC[C@@H]1O>>C=CO.N=N/C(Cl)=C/N  2.53 ± 0.03
NC1=C=NCOC1>>C=C(N)C#N.C=O  0.50 ± 0.02
C[C@H]1OCC=C[C@@H]1O>>C=C/C=C/O.CC=O  2.26 ± 0.01
NC1C=C=C(O)CC1>>C#CC(=C)O.C=CN  2.31 ± 0.03
C#CC1=C=C(F)CNS1>>C#CC#CC(=C)F.N=S  1.72 ± 0.03
CCC1=CC(=S)CCC1>>C=C.C=C(C=C=S)CC  3.45 ± 0.03
COC1=C=C[C@H](O)C[C@H]1C>>C#C/C(=C\C)OC.C=CO  2.39 ± 0.02
C=C(C)C1C=COCO1>>C=C(C)/C=C/C=O.C=O  1.45 ± 0.02
CCOC1NCOC(P)=C1C>>C=N.CCO/C=C(\C)C(=O)P  1.54 ± 0.03
CC1N=COCN1C>>C/C=N/C=O.C=NC  1.25 ± 0.02
COC1=CSC(C)(C)NC1>>C=C(C=S)OC.CC(C)=N  1.88 ± 0.03
CNC1=CNOCC1>>C=C(C=N)NC.C=O  0.77 ± 0.02